Computed activation energies (gas phase, electronic energies; relative to separate molecules; ±0.03 eV)

C(C=[CH2:4])=[CH2:3].C[C:2]#[C:1]C=N → C[C:2]1=[C:1](C=N)[CH2:4]C=C[CH2:3]1 ([4+2] cycloaddition): formed C1–C4, C2–C3; barrier 1.03 eV

C=C[CH:4]=[CH2:3].C[C:2]#CC=[NH:1] → C=C[CH:4]1[NH:1]C=C=[C:2](C)[CH2:3]1 ([4+2] cycloaddition): formed N1–C4, C2–C3; barrier 1.41 eV